Lowest calculated barriers found (gas phase, electronic energies; reactants and products apart; closed-shell steps only)

{
 "reactant": "CC(C)CS(=O)(=O)Cl.O=[O+][O-]",
 "reactions_kcal_mol": [
  {
   "product": "CC(C)C(OOO)S(=O)(=O)Cl",
   "reaction_energy": -40,
   "barrier": 30,
   "error": 2,
   "type": "addition"
  }
 ]
}
{
 "reactant": "CC(=O)OCS(=O)(=O)Cl.FB(F)F",
 "reactions_kcal_mol": [
  {
   "product": "CC(F)(OCS(=O)(=O)Cl)OB(F)F",
   "reaction_energy": 7,
   "barrier": 23,
   "error": 1
  },
  {
   "product": "CC(=O)F.O=S(=O)(Cl)COB(F)F",
   "reaction_energy": 11,
   "barrier": 24,
   "error": 1
  }
 ]
}
{
 "reactant": "BO.C#CCS(=O)(=O)Cl",
 "reactions_kcal_mol": [
  {
   "product": "C#CC[SH](=O)(Cl)OBO",
   "reaction_energy": 3,
   "barrier": 26,
   "error": 1,
   "type": "addition"
  },
  {
   "product": "BO/C=C/CS(=O)(=O)Cl",
   "reaction_energy": -31,
   "barrier": 53,
   "error": 1,
   "type": "addition"
  },
  {
   "product": "BOC(=C)CS(=O)(=O)Cl",
   "reaction_energy": -30,
   "barrier": 55,
   "error": 1,
   "type": "addition"
  }
 ]
}
{
 "reactant": "C/N=C(\\O)C(C)CS",
 "reactions_kcal_mol": [
  {
   "product": "CN[C@]1(O)SC[C@@H]1C",
   "reaction_energy": 8,
   "barrier": 31,
   "error": 1
  },
  {
   "product": "C/N=C1\\SCC1C.O",
   "reaction_energy": 13,
   "barrier": 53,
   "error": 1,
   "type": "loss of water"
  },
  {
   "product": "CN/C(O)=C(/C)CS",
   "reaction_energy": 11,
   "barrier": 70,
   "error": 1,
   "type": "[1,3] hydrogen shift"
  },
  {
   "product": "CN=C=C(C)CS.O",
   "reaction_energy": 32,
   "barrier": 72,
   "error": 1,
   "type": "loss of water"
  },
  {
   "product": "C/N=C(\\O)CC(C)S",
   "reaction_energy": 1,
   "barrier": 96,
   "error": 1
  }
 ]
}
{
 "reactant": "CN(C)C(=O)CCc1ccccc1",
 "reactions_kcal_mol": [
  {
   "product": "C[NH+](C)/C([O-])=C/Cc1ccccc1",
   "reaction_energy": 37,
   "barrier": 71,
   "error": 1,
   "type": "[1,3] hydrogen shift"
  }
 ]
}
{
 "reactant": "CBC.O=S(=O)(Cl)CC(F)(F)F",
 "reactions_kcal_mol": [
  {
   "product": "CB(C)O[SH](=O)(Cl)CC(F)(F)F",
   "reaction_energy": 1,
   "barrier": 18,
   "error": 1,
   "type": "addition"
  },
  {
   "product": "CB(C)C(C(F)(F)F)S(=O)(=O)Cl.[H][H]",
   "reaction_energy": -1,
   "barrier": 33,
   "error": 1
  },
  {
   "product": "C.CBC(C(F)(F)F)S(=O)(=O)Cl",
   "reaction_energy": -4,
   "barrier": 40,
   "error": 1
  },
  {
   "product": "CB(C)OS(=O)CC(F)(F)F.Cl",
   "reaction_energy": -45,
   "barrier": 44,
   "error": 2
  }
 ]
}